Calculated reactions, lowest barriers found (electronic energies, gas phase; reactants and products apart; ±0.9 kcal/mol)

CC(=O)OC(=O)CC(F)(F)F.P
  CC(=O)OC(O)(P)CC(F)(F)F   Ea = 44.5 kcal/mol   reaction energy -8.0 kcal/mol
  CC(O)(P)OC(=O)CC(F)(F)F   Ea = 63.1 kcal/mol   reaction energy -7.8 kcal/mol
  CC(=O)OC(CC(F)(F)F)OP   Ea = 67.0 kcal/mol   reaction energy -15.6 kcal/mol
  CC(=O)OP.O=CCC(F)(F)F   Ea = 67.4 kcal/mol   reaction energy -1.1 kcal/mol

C=CCC(=O)OC(C)=O.c1ccncc1
  CC(=O)OC(=O)C[C@H]1C[C@@H]2C=C[C@H]1C=N2   Ea = 28.9 kcal/mol   reaction energy -7.8 kcal/mol
  CC(=O)OC(=O)C[C@H]1C[C@H]2C=C[C@@H]1N=C2   Ea = 29.3 kcal/mol   reaction energy -7.1 kcal/mol
  CC(=O)OC(=O)C/C=C\C1C=CCN=C1   Ea = 57.1 kcal/mol   reaction energy 9.1 kcal/mol

CC(=O)OC(=O)CS.c1ccncc1
  CC(=O)OC(O)(CS)[n+]1[c-]cccc1   Ea = 29.2 kcal/mol   reaction energy 28.9 kcal/mol

CC(=O)OC(=O)CCl.c1cc[nH]c1
  CC(=O)O.O=C(CCl)n1cccc1   Ea = 26.7 kcal/mol   reaction energy -8.5 kcal/mol
  CC(=O)[C@H]1C=CN[C@H]1OC(=O)CCl   Ea = 36.5 kcal/mol   reaction energy 3.2 kcal/mol
  CC(=O)n1cccc1.O=C(O)CCl   Ea = 38.4 kcal/mol   reaction energy -8.1 kcal/mol
  CC(=O)O[C@H]1NC=C[C@H]1C(=O)CCl   Ea = 39.3 kcal/mol   reaction energy 1.5 kcal/mol
  CC(=O)O[C@](O)(CCl)[C@H]1C=CN=C1   Ea = 46.8 kcal/mol   reaction energy 3.8 kcal/mol
  CC(=O)OC(=O)[C@H](Cl)[C@H]1C=CCN1   Ea = 51.6 kcal/mol   reaction energy 1.8 kcal/mol
  C[C@](O)(OC(=O)CCl)[C@H]1C=CN=C1   Ea = 52.3 kcal/mol   reaction energy 5.7 kcal/mol

CC(=O)OC(C)=O.c1cc[nH]c1
  C=C(OC(C)=O)OC1CC=CN1   Ea = 42.8 kcal/mol   reaction energy 23.7 kcal/mol
  CC(=O)OC(C)(O)n1cccc1   Ea = 49.5 kcal/mol   reaction energy -10.1 kcal/mol

CC(=O)OC(=O)COC(F)(F)F.[SiH4]
  CC=O.O=C(COC(F)(F)F)O[SiH3]   Ea = 42.0 kcal/mol   reaction energy -23.9 kcal/mol
  CC(=O)O[SiH3].O=CCOC(F)(F)F   Ea = 42.2 kcal/mol   reaction energy -25.3 kcal/mol
  CC(O[SiH3])OC(=O)COC(F)(F)F   Ea = 44.0 kcal/mol   reaction energy -36.7 kcal/mol